Computed reactions, easiest found (gas phase, electronic energies)

Start: CCP1SCNSC1(C)F

| product | reaction energy (eV) | barrier (eV) | kind |
|---|---|---|---|
| CCP1[NH+](C[S-])SC1(C)F | 1.61 ± 0.03 | 1.91 ± 0.03 | [1,3] shift of a group |
| C=NSC(C)(F)P(S)CC | 0.67 ± 0.03 | 1.96 ± 0.04 |  |
| CCP1(F)=C(C)SNCS1 | -0.08 ± 0.03 | 2.19 ± 0.03 | [1,2] shift of a group |
| CCP1SC[NH+]([S-])C1(C)F | 0.83 ± 0.03 | 2.43 ± 0.09 | [1,2] shift of a group |
| CCPC(C)(F)SNC=S | 0.84 ± 0.03 | 3.61 ± 0.03 |  |